Calculated reactions (gas phase, no zero-point energy; relative to separate molecules; from a machine-learned potential)

# O=C(Cl)NCS

| product | barrier (kJ/mol) | kind |
|---|---|---|
| Cl.O=C=NCS | 161 ± 2 | loss of hydrogen chloride |
| C=S.N=C(O)Cl | 180 ± 2 |  |
| O=C(Cl)[NH2+]C[S-] | 221 ± 2 | [1,3] hydrogen shift |
| O/C(Cl)=N/CS | 223 ± 2 | [1,3] hydrogen shift |
| C=NC(=O)Cl.S | 254 ± 2 | loss of hydrogen sulfide |
| N=C(Cl)OCS | 291 ± 2 | [1,3] shift of a group |

# FC1=COCO1.S=C1SNC1Cl

| product | barrier (kJ/mol) | kind |
|---|---|---|
| F[C@@]12OCO[C@@H]1SN[C@H](Cl)C2=S | 102 ± 4 |  |
| FC1(S[C-]2[S+]3NC23Cl)COCO1 | 119 ± 4 |  |
| F[C@@]12N[C@@H](Cl)C(=S)S[C@@H]1OCO2 | 123 ± 4 |  |
| FC1OCOC1S[C-]1[S+]2NC12Cl | 128 ± 4 |  |